Calculated reaction energies (gas phase, no zero-point energy; reactants and products apart; closed-shell steps only; machine-learned potential, ±3 kJ/mol)

**C/C(N)=N/CO.CC(=S)C1N=N1**

| product | reaction energy (kJ/mol) |
|---|---|
| CC(=N)N(CO)SC(C)C1N=N1 | -28 |

**C[C@@]1(O)[C@@](C)(F)[C@@]12CCO2**

| product | reaction energy (kJ/mol) |
|---|---|
| C/C(F)=C1/OCCC1(C)O | -127 |
| C=C1[C@](C)(O)[C@@]1(C)F.C=O | +94 |
| C[C@@H](F)[C@@](C)(O)C1=CCO1 | -38 |
| C=C1[C@@](C)(F)[C@@]12CCO2.O | +112 |

**CC1(C)C=C/C1=C\P**

| product | reaction energy (kJ/mol) |
|---|---|
| CC1(C)C=CC12CP2 | -7 |
| CC1(C)CC=C1C=P | -24 |

**C=C(N)[C@@]1(C)C[C@@H](N)NO1**

| product | reaction energy (kJ/mol) |
|---|---|
| C/C(N)=C(/C)CC(N)N=O | +61 |
| C[C@]1(N)N[C@@H]2C[C@@]1(C)ON2 | -31 |
| C=C(N)C(C)(O)CC(=N)N | -165 |
| CC(=N)[C@@]1(C)C[C@@H](N)NO1 | -12 |
| C[C@@]12C[C@@H](NC[C@H]1N)NO2 | -27 |

**S/C=C1/NP1.SCC1CS1**

| product | reaction energy (kJ/mol) |
|---|---|
| [CH-]([SH+]SCC1CS1)C1NP1 | +45 |
| SC[C@@]1(SC[C@H]2CS2)NP1 | -130 |
| S=C[C@@]1(C[C@@H](S)CS)NP1 | -149 |

**CC(=O)C1(F)CCS1**

| product | reaction energy (kJ/mol) |
|---|---|
| CC1=C(F)CCSO1 | +63 |
| CC(=O)C1=CCS1.F | +63 |
| C/C(O)=C(\F)CC=S | +65 |
| C=C(O)C1(F)CCS1 | +47 |